Easiest calculated reactions found for C#CCC1C=CCC1, by partner (gas phase, electronic energies; relative to separate molecules; closed-shell steps only)

- water → C=C(O)CC1C=CCC1 (barrier 224 ± 2 kJ/mol, reaction energy -126 ± 2 kJ/mol)
- formonitrile oxide → C#CC[C@H]1CC[C@H]2ON=C[C@@H]12 (barrier 44 ± 3 kJ/mol, reaction energy -205 ± 3 kJ/mol)
- methylamine → CN/C=C\CC1C=CCC1 (barrier 335 ± 9 kJ/mol, reaction energy -143 ± 3 kJ/mol)
- phosphine → C#CC[C@H]1CC[C@@H](P)C1 (barrier 202 ± 3 kJ/mol, reaction energy -95 ± 3 kJ/mol)